[R]C1=CCC1 with aniline (addition): computed barriers for 5 substituents R (electronic energies, gas phase; relative to separate molecules; lowest routes found; machine-learned potential, ±0.8 kcal/mol)

R = bromo: BrC1=CCC1.Nc1ccccc1 → N=C1C=CC=CC1C1(Br)CCC1

barrier, kcal/mol
BrC1=CCC1.Nc1ccccc1 → N=C1C=CC=CC1C1(Br)CCC1: 38.9
Nc1ccccc1.[SiH3]C1=CCC1 → N=C1C=CC=CC1C1([SiH3])CCC1: 39.0
CSC1=CCC1.Nc1ccccc1 → CSC1(C2C=CC=CC2=N)CCC1: 39.5
ClC1=CCC1.Nc1ccccc1 → N=C1C=CC=CC1C1(Cl)CCC1: 39.8
FC1=CCC1.Nc1ccccc1 → N=C1C=CC=CC1C1(F)CCC1: 42.2